[1,5] hydrogen shift: 10 computed examples (electronic energies, gas phase; closed-shell steps only; from a machine-learned potential)

(barrier, reaction energy; kJ/mol)
- CS[C@H]1CC(=S)N=C[C@@H]1C → C=[S+][C@H]1CC([S-])=NC[C@@H]1C: 241 ± 9, +216 ± 9
- CCC(=C=NC)/N=C\N → CCC(/C=N/C)=N/C=N: 122 ± 3, -33 ± 3
- NC1C=NC(Cl)=CNN1 → NC1CN=C(Cl)C=NN1: 159 ± 3, -49 ± 3
- CO/C(C)=C/C(=O)F → C=C(/C=C(\O)F)OC: 172 ± 2, +93 ± 2
- C=C1CNC(PC)=C1NN → CPC1=NCC(C)=C1NN: 326 ± 3, -41 ± 3
- CC/N=C\C#CN=S → C/C=N/C=C=CN=S: 159 ± 9, -32 ± 9
- CC/C(=C/O)C(C)=N → CC/C(C=O)=C(\C)N: 104 ± 2, -58 ± 2
- C=CC#[N+]COC → C=C=C=NC[OH+]C: 212 ± 2, +181 ± 2
- C/C=C(/C=N/C)C(CS)OC → C=C/C(=C\NC)C(CS)OC: 288 ± 3, +22 ± 3
- Nc1occ(O)c1F → N=C1OCC(O)=C1F: 370 ± 3, -24 ± 2